Calculated relative energies of isomers, kcal/mol (gas phase, electronic energies; best shapes found)

isomer,energy
CC1=C2CC=NNC2(Br)CC1,0.0
C/C(=C\CBr)C1=CNN=CC1,16.5 ± 0.8
C/C(=C/CBr)C1=CNN=CC1,18.1 ± 0.8
C=C/C(C)=C1/CC=NNC1Br,21.2 ± 0.8

---

isomer,energy
CCCC(C=O)CC,0.0
C=C[C@H](O)[C@@H](C)CC,10.6 ± 0.3
CC[C@@H]1C[C@H](C)[C@@H]1O,12.3 ± 0.3

---

isomer,energy
C/C=C(\N)N(S)/C=N/N,0.0
C[C@@H]1C(=N)N(S)[C@@H]1NN,0.4 ± 0.6
CCC(=N)[NH+]([S-])/C=N/N,12.2 ± 0.6
C/C=C(\[NH-])[NH+](S)/C=N/N,48.3 ± 0.6
C/C=C(\N)N(S)/[C-]=N/[NH3+],49.7 ± 0.6

---

isomer,energy
CC#C[SiH](F)NCC,0.0
CC1=C[SiH2]NC1CF,34.7 ± 0.6
CC#C[SiH2]NCCF,57.8 ± 0.6

---

isomer,energy
C=C(C(=O)Br)C(NCl)OC,0.0
COC1NOC(Cl)=C1CBr,14.7 ± 0.7
C=C1[C@@H](OC)NO[C@@]1(Cl)Br,21.0 ± 0.7
CO[C@H]1N2O[C@@](Cl)(Br)[C@]12C,41.2 ± 0.7

---

isomer,energy
O=C(O)CCC(O)C(=O)O,0.0
OC1=CCC(O)C(O)(O)O1,29.0 ± 0.4
O=C(O)CCC1OC1(O)O,32.4 ± 0.4